Computed reactions, easiest found (gas phase, electronic energies; relative to separate molecules; products apart, ions in contact; closed-shell steps only)

# NC1=COC(O)/C1=C/O
1. NC(=C/O)/C(C=O)=C\O; ΔE = -34 ± 3 kJ/mol   Ea = 140 ± 3 kJ/mol
2. NC(C=O)=C1[C@H](O)[C@H]1O; ΔE = 117 ± 3 kJ/mol   Ea = 225 ± 3 kJ/mol
3. [NH2+]=C1COC([O-])/C1=C/O; ΔE = 174 ± 3 kJ/mol   Ea = 235 ± 3 kJ/mol
4. NC1=C(C=O)C(O)OC1; ΔE = -63 ± 3 kJ/mol   Ea = 248 ± 3 kJ/mol

---

# C#COC(N)C=C
1. N/C=C/CC=C=O; ΔE = -152 ± 2 kJ/mol   Ea = 53 ± 2 kJ/mol
2. C=C=CN.C=C=O; ΔE = 1 ± 2 kJ/mol   Ea = 136 ± 2 kJ/mol

---

# CC1(Cl)C=C1N.OCC1(P)CS1
1. C[C@]1(Cl)C[C@@]1(N)OC[C@@]1(P)CS1; ΔE = -129 ± 4 kJ/mol   Ea = 182 ± 4 kJ/mol

---

# O=C=C=C1CCCS1
1. O=C=C=C=CCCS; ΔE = 131 ± 2 kJ/mol   Ea = 322 ± 9 kJ/mol
2. OC#CC1=CCCS1; ΔE = 97 ± 2 kJ/mol   Ea = 335 ± 2 kJ/mol
3. OC#C[C@]12CC[C@H]1S2; ΔE = 198 ± 2 kJ/mol   Ea = 457 ± 9 kJ/mol

---

# C=C/C(=C/S)CC(C)C
1. CC(C)CC1=CCC1S; ΔE = 43 ± 3 kJ/mol   Ea = 173 ± 3 kJ/mol
2. C/C=C1/C[C@H](C)C[C@H]1S; ΔE = -54 ± 3 kJ/mol   Ea = 325 ± 9 kJ/mol

---

# C/C=C\SCO.C=CSN=N
1. C=CC(CCSN=N)SCO; ΔE = -91 ± 3 kJ/mol   Ea = 156 ± 3 kJ/mol
2. C=CSNNC(C=C)SCO; ΔE = -31 ± 3 kJ/mol   Ea = 158 ± 3 kJ/mol

---

# CO[C@H](S)[C@H](C)C1C=C1
1. CC(C=S)C1C=C1.CO; ΔE = 71 ± 3 kJ/mol   Ea = 158 ± 3 kJ/mol
2. CO[C@@H]1S[C@@H]2C[C@@H]2[C@H]1C; ΔE = -180 ± 3 kJ/mol   Ea = 179 ± 3 kJ/mol
3. CCC1C=C1.COC=S; ΔE = 47 ± 3 kJ/mol   Ea = 327 ± 3 kJ/mol

---

# CCOC1=CP1.OCCSNO
1. CCO/C(P)=C/[NH+]([O-])SCCO; ΔE = -57 ± 4 kJ/mol   Ea = 155 ± 4 kJ/mol
2. CCO[C@H]1P[C@@H]1[C@H](CO)SNO; ΔE = -156 ± 4 kJ/mol   Ea = 375 ± 4 kJ/mol

---

# C=CP(C)N(C(=C)C)C(F)=S
1. C=C(C)/N=C(\F)SC/C=P\C; ΔE = 54 ± 3 kJ/mol   Ea = 111 ± 3 kJ/mol
2. C=CP=C.CC(C)=NC(F)=S; ΔE = 122 ± 3 kJ/mol   Ea = 255 ± 3 kJ/mol
3. C=C(C)NC(F)=S.C=C=PC; ΔE = 145 ± 3 kJ/mol   Ea = 322 ± 3 kJ/mol

---

# CO[C@H](C)[C@@H](C#CCl)C(C)=S
1. CO[C@H](C)C1=C=C(Cl)S[C@H]1C; ΔE = 52 ± 3 kJ/mol   Ea = 172 ± 3 kJ/mol
2. C=C(S)[C@H](C#CCl)[C@@H](C)OC; ΔE = 21 ± 3 kJ/mol   Ea = 264 ± 3 kJ/mol
3. C=CC(C#CCl)C(C)=S.CO; ΔE = 89 ± 3 kJ/mol   Ea = 317 ± 3 kJ/mol

---

# C/C(CN)=N\C(C)(C)Br
1. C=C(CN)[NH+]=C(C)C.[Br-]; ΔE = 25 ± 3 kJ/mol   Ea = 137 ± 3 kJ/mol
2. C=C(CN)NC(C)(C)Br; ΔE = -2 ± 3 kJ/mol   Ea = 336 ± 3 kJ/mol
3. C.C=C(CN)/N=C(/C)Br; ΔE = 75 ± 3 kJ/mol   Ea = 336 ± 3 kJ/mol

---

# CCS/C(C)=C\CS
1. C=C.CC(=S)CCS; ΔE = 100 ± 2 kJ/mol   Ea = 206 ± 2 kJ/mol
2. CCS[C@H](C)[C@@H]1CS1; ΔE = 2 ± 2 kJ/mol   Ea = 246 ± 2 kJ/mol
3. C=CC(=C)SCC.S; ΔE = 87 ± 2 kJ/mol   Ea = 257 ± 3 kJ/mol
4. CC.CC(=S)/C=C/S; ΔE = 61 ± 2 kJ/mol   Ea = 279 ± 2 kJ/mol
5. C=C=CCS.CCS; ΔE = 161 ± 2 kJ/mol   Ea = 360 ± 2 kJ/mol